[1,5] shift of a group, calculated barrier and reaction energy (gas phase, no zero-point energy; closed-shell steps only)

(barrier, reaction energy; eV)
C=C(C)/C=C1/CCN1O>>C/C(=C/C1=NCC1)CO  1.77 ± 0.09  -1.61 ± 0.03
C=N/C(CN)=C(/C)CF>>C=C(C)/C(CN)=N\CF  1.78 ± 0.03  -0.19 ± 0.03
C=N/C=C(\C#CBr)C1(C)CS1>>CC1=C(C#CBr)C=NCSC1  2.00 ± 0.09  -0.66 ± 0.03
CCC(/C=C/[SiH3])=N/CO>>C=N/C(=C\C(O)[SiH3])CC  2.09 ± 0.03  0.38 ± 0.03
CC1N=CC=C1Cl>>Cn1ccc(Cl)c1  2.39 ± 0.02  -0.27 ± 0.02
C[C@H]1C=CN=CC(C)(C)[C@@H]1Br>>C[C@@H]1N=CC=C[C@@H](Br)C1(C)C  2.52 ± 0.03  -0.05 ± 0.03
C[C@H]1C=CN=CC(C)(C)[C@@H]1Br>>CC1=CN=C[C@@H](C)[C@H](C)[C@H]1Br  2.76 ± 0.03  -0.10 ± 0.03
C=C(N)C#C[C@@]1(C)C[C@@H](F)C1>>CC1=C=C=C(N)CCC(F)C1  3.02 ± 0.09  -0.23 ± 0.03
COC(C)=C=CC=S>>CC#C/C=C\SOC  3.20 ± 0.09  0.55 ± 0.02
COC(C)=C=CC=S>>COC#C/C=C\SC  3.23 ± 0.03  0.66 ± 0.02
COCC(C#N)C=[N+](C)C>>C/N=C/C(C#[N+]C)COC  3.30 ± 0.03  0.65 ± 0.03
C=C1N=CN[C@H](CC)[C@@]1(N)O>>CC[C@H]1C/C(=N\C=N)[C@]1(N)O  3.57 ± 0.04  0.90 ± 0.03